Ring closure (ring of 4), calculated reaction energy and barrier (gas phase, no zero-point energy; closed-shell steps only; machine-learned potential)

reaction energy, barrier in kcal/mol
- C=N/C(N)=C(\C)N(S)CC → CCN(S)C1(C)CN=C1N: -3.4 ± 0.7, 37.0 ± 0.7
- C=C(C)/C=C1\CC1(N)[SiH3] → CC1=C[C@]2(C1)C[C@]2(N)[SiH3]: 1.3 ± 0.6, 46.0 ± 0.6
- C=C=C(C=C)OCF → C=C1CC=C1OCF: -6.8 ± 0.6, 36.0 ± 0.6
- C=C1OC(C)OC1=C → CC1OC2=C(CC2)O1: 38.5 ± 0.3, 68.3 ± 0.3
- O=C=C(O)/N=C1\CCC[SiH2]1 → O=C1C(O)=NC12CCC[SiH2]2: -19.9 ± 0.7, 21.8 ± 0.7
- C=C(O)/C(O)=C\SC → CSC1CC(O)=C1O: 8.5 ± 0.6, 46.5 ± 0.6
- C=CCS/N=C(\C)N=C → C=CCSN1CN=C1C: 8.5 ± 0.6, 31.2 ± 0.6
- CC/C(O)=C(C)\C=C\O → CC[C@]1(O)C(C)=C[C@@H]1O: 10.2 ± 0.4, 35.0 ± 0.4
- CC(C)/C=C\C(=O)C#N → CC(C)C1C=C(C#N)O1: 20.4 ± 0.6, 50.3 ± 0.6
- C=C(F)/C(C)=C/CN → CC1=C(F)CC1CN: 7.0 ± 0.6, 45.3 ± 0.6
- C=C(N)C(=C=O)OC → COC1=C(N)CC1=O: -18.4 ± 0.6, 11.4 ± 0.6
- C=N/C(C)=C/Cl → CC1=NCC1Cl: -0.2 ± 0.4, 32.6 ± 0.4